Loss of methanethiol: 7 computed examples (gas phase, no zero-point energy; products apart; closed-shell steps only)

(barrier, reaction energy; kJ/mol)
- CSC(N)/C(=N\S)N[SiH3] → CS.N=C/C(=N\S)N[SiH3]: 218 ± 3, +94 ± 3
- CSC(N)/C(=N\S)N[SiH3] → CS.N/C=C(\N=S)N[SiH3]: 144 ± 3, +120 ± 3
- CC(=O)CCCC(C)(O)CS → CC(=O)CCCC(C)=O.CS: 371 ± 3, +51 ± 3
- NC(=S)CS → CS.N=C=S: 380 ± 2, +73 ± 1
- C/C=C(/C)C(O)SC → C/C=C(/C)C=O.CS: 190 ± 2, +45 ± 2
- CC(=O)NCCS → C=NC(C)=O.CS: 522 ± 2, +142 ± 2
- CN[C@@H]([SiH2]NO)[C@](C)(N)CS → CNC([SiH2]NO)C(C)=N.CS: 397 ± 3, +68 ± 3